Calculated reactions, lowest barriers found (electronic energies, gas phase; products apart; closed-shell steps only)

reaction, barrier, reaction energy (eV)
COB1CN(C)C(C)=CC1C>>C=[O+][BH-]1CN(C)C(C)=CC1C,2.75 ± 0.03,+2.10 ± 0.03
COB1CN(C)C(C)=CC1C>>C=C1[CH-]C(C)B(OC)C[NH+]1C,3.07 ± 0.04,+2.46 ± 0.04
COB1CN(C)C(C)=CC1C>>C.COB1CN(C)C#CC1C,5.50 ± 0.03,+3.28 ± 0.03
C=C(O)C(=O)C1(C)CP1>>C[C@]1([C@]2(O)CC2=O)CP1,1.89 ± 0.03,+1.45 ± 0.03
C=C(O)C(=O)C1(C)CP1>>C[C@]1(O)C(=O)[C@]2(C)CP12,2.44 ± 0.09,-0.27 ± 0.03
C=C(O)C(=O)C1(C)CP1>>CC(=O)C(=O)C1(C)CP1,2.85 ± 0.03,-0.22 ± 0.03
C=C(O)C(=O)C1(C)CP1>>C=C=O.CC1(C=O)CP1,4.44 ± 0.03,+0.94 ± 0.03
C=C/C=C/C(O)=S>>C=C/C=C/C(=O)S,1.29 ± 0.02,-0.02 ± 0.02
C=C/C=C/C(O)=S>>C=CC1C=C(O)S1,1.74 ± 0.02,+0.91 ± 0.02
C=C/C=C/C(O)=S>>OC(=S)C1C=CC1,1.94 ± 0.02,+0.66 ± 0.02
C=C/C=C/C(O)=S>>OC1=CC=CCS1,2.36 ± 0.09,-0.07 ± 0.02
C=C/C=C/C(O)=S>>C=C=C/C=C(/O)S,3.36 ± 0.02,+1.31 ± 0.02